Calculated relative energies of isomers, kJ/mol (electronic energies, gas phase; best shapes found; ±3 kJ/mol)

NC(=O)c1ccc(C(F)(F)F)s1 < N=C(O)c1ccc(C(F)(F)F)s1 < NC(=O)C(=S)C=C=CC(F)(F)F < O=C1N[C@@]12C=C[C@@H](C(F)(F)F)S2 < N=C([O-])C1=[S+]C(C(F)(F)F)=CC1
0, 48, 193, 222, 274

CC1=CCC(C=N)S1 < C[C@@H]1SN=C[C@@H]2C[C@@H]21 < CC1=CCC=CNS1 < CC(=S)[C@@H]1C[C@@H]1C=N < CC1=S=NC=CCC1
0, 59, 74, 89, 121